Computed reactant, transition state and product (gas phase, electronic energies; ±0.5 kcal/mol)

CC#CC1=C(C)C1C → C=CC(C)=C=C=CC

18
reactant, positions in Å
C -3.417 -1.434 1.375
C -2.221 -0.853 0.778
C -1.226 -0.380 0.277
C -0.077 0.201 -0.268
C 0.862 0.253 -1.169
C 1.502 -0.276 -2.387
C 0.948 1.301 -0.099
C 1.992 1.235 0.991
H -3.155 -2.039 2.242
H -3.937 -2.069 0.661
H -4.104 -0.654 1.702
H 2.526 -0.583 -2.172
H 1.550 0.496 -3.155
H 0.955 -1.130 -2.779
H 0.633 2.313 -0.355
H 2.897 1.771 0.702
H 1.622 1.682 1.915
H 2.259 0.199 1.199

18
transition state, 42.6 kcal/mol above the reactant
C -2.359 -0.626 2.261
C -1.444 -0.466 1.117
C -1.191 -0.709 -0.102
C -0.403 -0.585 -1.145
C 0.764 -0.078 -1.539
C 1.487 -0.187 -2.833
C 1.004 0.934 -0.506
C 1.035 0.690 0.885
H -1.830 -1.036 3.122
H -3.185 -1.288 2.009
H -2.769 0.339 2.556
H 2.513 -0.518 -2.667
H 1.539 0.788 -3.323
H 0.989 -0.889 -3.496
H 0.835 1.965 -0.821
H 1.316 1.544 1.492
H -0.183 0.397 1.251
H 1.492 -0.244 1.198

18
product, -17.8 kcal/mol relative to the reactant
C -2.886 -1.586 1.395
C -1.687 -0.739 1.696
C -0.809 -0.345 0.787
C 0.024 0.027 -0.088
C 0.912 0.434 -0.990
C 0.781 0.051 -2.439
C 2.060 1.270 -0.622
C 2.375 1.657 0.620
H -2.890 -2.480 2.021
H -2.898 -1.889 0.352
H -3.805 -1.039 1.610
H 1.663 -0.498 -2.767
H 0.703 0.945 -3.061
H -0.098 -0.566 -2.604
H 2.692 1.579 -1.446
H 3.240 2.274 0.805
H -1.539 -0.424 2.723
H 1.770 1.360 1.467

Changing bonds at start, saddle and product (Å; atoms numbered as listed): C4-C7 1.51, 2.17, 2.44; C8-H17 1.09, 1.30, 4.91; C2-H17 4.74, 1.53, 1.08


COC(C#CC=C=S)CN → C=O.NCC=C=CC=C=S (loss of formaldehyde)

19
reactant, positions in Å
C 0.168 -1.811 -1.588
O 0.891 -1.480 -0.421
C 0.991 -0.082 -0.211
C -0.322 0.547 -0.018
C -1.407 1.065 0.108
C -2.680 1.665 0.290
C -3.461 1.969 -0.733
S -4.380 2.323 -1.930
C 1.906 0.106 0.988
N 1.314 -0.504 2.168
H -0.865 -1.463 -1.526
H 0.185 -2.893 -1.673
H 0.637 -1.372 -2.474
H 1.466 0.378 -1.087
H -3.043 1.881 1.288
H 2.027 1.174 1.162
H 2.880 -0.309 0.709
H 1.200 -1.496 2.012
H 1.924 -0.389 2.964

19
transition state, 49.5 kcal/mol above the reactant
C -0.098 -1.486 -1.186
O 1.087 -1.086 -0.855
C 1.282 0.655 -0.051
C -0.019 1.058 0.041
C -1.184 0.676 -0.273
C -2.598 0.974 -0.197
C -3.343 1.104 -1.280
S -4.209 1.260 -2.557
C 2.083 0.220 1.140
N 1.261 -0.534 2.071
H -0.940 -0.515 -0.829
H -0.546 -2.283 -0.583
H -0.340 -1.514 -2.253
H 1.865 1.086 -0.858
H -3.072 1.082 0.770
H 2.457 1.114 1.643
H 2.948 -0.330 0.755
H 1.000 -1.407 1.630
H 1.794 -0.764 2.898

19
product, +6.3 kcal/mol relative to the reactant
C 0.352 -2.434 -1.232
O 1.326 -2.539 -0.527
C 1.261 1.153 0.087
C 0.063 0.902 -0.372
C -1.145 0.675 -0.840
C -2.338 1.350 -0.337
C -3.549 1.113 -0.801
S -4.972 0.821 -1.359
C 1.903 0.467 1.263
N 1.024 -0.513 1.879
H -1.287 -0.048 -1.635
H -0.664 -2.420 -0.813
H 0.443 -2.344 -2.325
H 1.855 1.917 -0.405
H -2.233 2.069 0.465
H 2.140 1.236 2.002
H 2.861 0.053 0.926
H 0.972 -1.336 1.291
H 1.415 -0.815 2.760

Changing bonds at start, saddle and product (Å; atoms numbered as listed): C1-H11 1.09, 1.33, 2.92; O2-C3 1.42, 1.93, 3.74; C5-H11 3.06, 1.34, 1.08